Calculated reaction energies (gas phase, electronic energies; products apart; closed-shell steps only; ±0.6 kcal/mol)

**CCC(O)CP**
1. C=CCC.OP; reaction energy 12 kcal/mol
2. CC/C=C/P.O; reaction energy 13 kcal/mol
3. CCC=O.CP; reaction energy 12 kcal/mol
4. CCC(=O)CP.[H][H]; reaction energy 19 kcal/mol
5. CC.O=CCP; reaction energy 12 kcal/mol
6. CC(CO)CP; reaction energy 3 kcal/mol

**C=C1C=NN=CC1S**
1. C=C1C=CN=NC1S; reaction energy 5 kcal/mol
2. CC1=CN=N[C@H]2S[C@@H]12; reaction energy 0 kcal/mol
3. C=C1[C@H]2N=NC[C@@]12S; reaction energy 23 kcal/mol
4. C=C1C=NN[C@H]2S[C@@H]12; reaction energy -9 kcal/mol
5. C=C=C/N=N\C=C/S; reaction energy 40 kcal/mol
6. C=C1C=NN[C]C1S; reaction energy 26 kcal/mol

**N#C/C=C/OC(Br)=C=O**
1. N#C[C@H]1C(=O)[C@]2(Br)O[C@H]12; reaction energy 0 kcal/mol
2. C#CC#N.O=CC(=O)Br; reaction energy 7 kcal/mol